Isomers by computed energy, kcal/mol (gas phase, no zero-point energy; best shapes found)

isomer,energy
CS[C@@H]1[C@H](Br)[C@@H](O)C[C@@H]1O,0.0
CS[C@@H](C=O)[C@H](Br)CCO,9.5 ± 0.7
CS[C@H]1[C@@H](O)[C@H](CO)[C@H]1Br,15.8 ± 0.7

---

isomer,energy
C[C@@H]1C[C@@]2(C)CC(=O)[C@]1(C)O2,0.0
CO[C@@]12C[C@]1(C)C[C@@H](C)C2=O,27.9 ± 0.4
COC1=C2O[C@](C)(C1)C[C@H]2C,71.3 ± 0.4

---

isomer,energy
[CH2+]c1ccc(/C=C/C)cc1,0.0
C=CCc1ccc([CH2+])cc1,11.6 ± 0.4
C=c1ccc(=CC[CH2+])cc1,56.7 ± 2.0
C=CC[C+]1C=C[C@]23C[C@@H]2[C@H]13,63.4 ± 0.4
C=CCC12C=C[C+](C=C1)C2,81.2 ± 0.4

---

isomer,energy
OC1=NN=C(Cl)C1F,0.0
OC1(F)C=C(Cl)N=N1,2.3 ± 0.6
OC1C(F)=NN=C1Cl,6.2 ± 0.6
On1nc(Cl)cc1F,22.0 ± 0.6
Oc1cc(Cl)nn1F,33.8 ± 0.6

---

isomer,energy
CN=P(F)(Br)N=C=O,0.0
CN(Br)P(F)N=C=O,25.4 ± 0.6
CN(Br)P(F)OC#N,47.8 ± 0.6
CN(Br)/P=N\C(=O)F,57.9 ± 0.6

---

isomer,energy
CCCC(C)=C=O,0.0
CC[C@H]1C(=O)[C@H]1C,18.5 ± 0.3
CCC1C(C)=C1O,37.6 ± 0.3
CC/C=C(/C)[C]O,45.1 ± 0.3